Easiest reactions found, calculated (gas phase, no zero-point energy; reactants and products apart; closed-shell steps only; from a machine-learned potential)

# C/C(Br)=C(\C)CC(C)C
1. Br.C=C=C(C)CC(C)C; barrier 60.1 ± 0.6 kcal/mol; energy change +32.5 ± 0.7 kcal/mol  (loss of hydrogen bromide)
2. C=C(C)C(C)Br.C=CC; barrier 60.4 ± 0.6 kcal/mol; energy change +24.2 ± 0.6 kcal/mol  (loss of propene)
3. C/C=C(\C)Br.C=C(C)C; barrier 76.3 ± 2.1 kcal/mol; energy change +23.1 ± 0.6 kcal/mol
4. C[C@@H](Br)[C@]1(C)C[C@H](C)C1; barrier 103.6 ± 0.6 kcal/mol; energy change +1.6 ± 0.6 kcal/mol
# CN1CCC(=S)N1C=O
1. C=NCCC(=S)/N=C/O; barrier 55.4 ± 0.7 kcal/mol; energy change +1.8 ± 0.6 kcal/mol
2. C=NCC/C(S)=N/C=O; barrier 58.8 ± 0.6 kcal/mol; energy change +1.3 ± 0.6 kcal/mol
3. CN1CC=C(S)N1C=O; barrier 65.1 ± 0.6 kcal/mol; energy change +12.0 ± 0.6 kcal/mol
4. CN1CC/C(=N\C=O)S1; barrier 67.1 ± 2.1 kcal/mol; energy change -1.5 ± 0.6 kcal/mol  ([1,3] shift of a group)
5. C/N=C/CC(=S)/N=C\O; barrier 69.6 ± 0.7 kcal/mol; energy change -5.0 ± 0.6 kcal/mol
# N[C@@H]1OC[C@@H](F)[C@H](S)[SiH2]1
1. N=C[SiH2][C@@H](S)[C@H](F)CO; barrier 57.6 ± 0.6 kcal/mol; energy change +10.0 ± 0.6 kcal/mol
2. F.NC1OCC=C(S)[SiH2]1; barrier 59.9 ± 0.6 kcal/mol; energy change +11.4 ± 0.6 kcal/mol  (loss of hydrogen fluoride)
3. N/C=[SiH]/[C@@H](S)[C@H](F)CO; barrier 65.5 ± 0.6 kcal/mol; energy change +30.9 ± 0.6 kcal/mol
4. F.N[C@@H]1OC=C[C@H](S)[SiH2]1; barrier 65.8 ± 0.6 kcal/mol; energy change +12.0 ± 0.6 kcal/mol  (loss of hydrogen fluoride)
5. N[C@@H]1OC[C@@H](F)C=[SiH]1.S; barrier 83.6 ± 0.7 kcal/mol; energy change +47.3 ± 0.7 kcal/mol  (loss of hydrogen sulfide)
# CCC(=O)C1(O)C=COC1
1. CCC1(O)COC=CC1=O; barrier 46.3 ± 0.4 kcal/mol; energy change -8.3 ± 0.4 kcal/mol
2. CCC=O.Oc1ccoc1; barrier 71.0 ± 0.5 kcal/mol; energy change +17.2 ± 0.4 kcal/mol
3. C[C@@H]1C(=O)[C@@]2(O)COC[C@@H]12; barrier 75.4 ± 2.1 kcal/mol; energy change +5.8 ± 0.4 kcal/mol
4. CC=C=O.OC1=CCOC1; barrier 79.4 ± 0.4 kcal/mol; energy change +35.1 ± 0.4 kcal/mol
5. CCC(=O)[C@@]12COC[C@@H]1O2; barrier 81.1 ± 0.4 kcal/mol; energy change +15.7 ± 0.4 kcal/mol
# CO[C@@](O)(C(O)=S)[C@@H](C)C=O
1. CO[C@@](O)(C(=O)S)[C@@H](C)C=O; barrier 29.1 ± 0.8 kcal/mol; energy change -4.8 ± 0.8 kcal/mol  ([1,3] hydrogen shift)
2. C/C=C/O.COC(=O)C(O)=S; barrier 36.6 ± 0.8 kcal/mol; energy change +9.9 ± 0.8 kcal/mol
3. CC(C=O)C(=O)C(O)=S.CO; barrier 50.3 ± 0.8 kcal/mol; energy change +12.6 ± 0.8 kcal/mol  (loss of methanol)
4. C/C(C=O)=C(\O)C(O)=S.CO; barrier 61.5 ± 0.8 kcal/mol; energy change +8.2 ± 0.8 kcal/mol  (loss of methanol)
5. CCC(O)(OC)C(=S)OC=O; barrier 72.1 ± 0.8 kcal/mol; energy change +0.3 ± 0.8 kcal/mol
6. C[C@H]1[C@H](O)CO[C@@]1(O)C(O)=S; barrier 80.9 ± 0.8 kcal/mol; energy change -10.6 ± 0.8 kcal/mol
# C#CCNF.O=C(Br)N1OS1
1. O=C(/C=C(\Br)CNF)N1OS1; barrier 33.4 ± 0.8 kcal/mol; energy change -38.4 ± 0.8 kcal/mol
2. OC(Br)(C=C=CNF)N1OS1; barrier 34.3 ± 0.8 kcal/mol; energy change -14.0 ± 0.8 kcal/mol  (addition)